Computed reactions and their energies (gas phase, electronic energies; products apart; closed-shell steps only; machine-learned potential, ±0.6 kcal/mol)

{
 "reactant": "C=C1C=C[SiH](C)OC1",
 "reactions_kcal_mol": [
  {
   "product": "CC1=CC=[Si](C)OC1",
   "reaction_energy": 21.6,
   "type": "[1,5] hydrogen shift"
  },
  {
   "product": "C[Si@H]1OCC2=C[C@H]1C2",
   "reaction_energy": 45.3,
   "type": "ring closure (ring of 4)"
  },
  {
   "product": "CC1=C[C@H]2C[Si@H]2OC1",
   "reaction_energy": 26.6
  },
  {
   "product": "C=C(C=O)/C=C\\[SiH2]C",
   "reaction_energy": 41.5
  },
  {
   "product": "CCC1=CC=[SiH]OC1",
   "reaction_energy": 34.2,
   "type": "[1,5] shift of a group"
  }
 ]
}

---

{
 "reactant": "CC(=O)C(C)(C=O)C(C)C",
 "reactions_kcal_mol": [
  {
   "product": "C/C(=C/O)C(C)C.C=C=O",
   "reaction_energy": 34.8,
   "type": "loss of ketene"
  },
  {
   "product": "C=C(O)C(C)(C=O)C(C)C",
   "reaction_energy": 11.1,
   "type": "[1,3] hydrogen shift"
  }
 ]
}